Easiest reactions found, calculated (gas phase, no zero-point energy; reactants and products apart; closed-shell steps only)

C=CC(=C)C.O=C(O)CC1CCC1

| product | barrier (kJ/mol) | reaction energy (kJ/mol) | kind |
|---|---|---|---|
| C=C(C)C(C)OC(=O)CC1CCC1 | 148 ± 2 | -56 ± 2 | addition |
| C=CC(=C)CC(O)(O)CC1CCC1 | 185 ± 2 | 11 ± 2 | addition |
| C=CC(C)CO/C(O)=C\C1CCC1 | 234 ± 2 | 79 ± 2 | addition |

C=CC(=C)C.O=C(O)C[SiH3]

| product | barrier (kJ/mol) | reaction energy (kJ/mol) | kind |
|---|---|---|---|
| C=C(C)C(C)OC(=O)C[SiH3] | 146 ± 3 | -54 ± 3 | addition |
| CC1=CCOC(O)(C[SiH3])C1 | 163 ± 3 | -32 ± 3 | [4+2] cycloaddition |
| C/C=C(\C)C[SiH2]CC(=O)O | 208 ± 3 | -132 ± 3 | addition |

C=CC(=C)C.O=C(O)CF

| product | barrier (kJ/mol) | reaction energy (kJ/mol) | kind |
|---|---|---|---|
| C=CC(C)(C)OC(=O)CF | 131 ± 3 | -52 ± 3 | addition |
| C=C(C)C(C)OC(=O)CF | 137 ± 3 | -59 ± 3 | addition |
| CC1=CCC(O)(CF)OC1 | 154 ± 3 | -50 ± 3 | [4+2] cycloaddition |
| C=C=C(C)CC(O)(O)CF | 200 ± 3 | 39 ± 3 | addition |

C=CC(=C)C.O=C(O)Cc1ccc(Cl)cc1

| product | barrier (kJ/mol) | reaction energy (kJ/mol) | kind |
|---|---|---|---|
| C=C(C)CCOC(=O)Cc1ccc(Cl)cc1 | 170 ± 5 | -51 ± 5 | addition |

C=CC(=C)C.O=C(O)CCCO

| product | barrier (kJ/mol) | reaction energy (kJ/mol) | kind |
|---|---|---|---|
| C=CC(C)(C)C(O)CCC(=O)O | 230 ± 9 | -89 ± 2 | addition |
| C=C(C)[C@H](C)[C@H](CO)CC(=O)O | 251 ± 9 | -76 ± 2 | addition |

CC(=O)OCC(=O)O.CS

| product | barrier (kJ/mol) | reaction energy (kJ/mol) | kind |
|---|---|---|---|
| CSC(=O)COC(C)=O.O | 200 ± 3 | 4 ± 3 |  |
| COC(C)=O.CSC(=O)O | 349 ± 3 | -12 ± 3 |  |

CS.O=C(O)COC(F)(F)F

| product | barrier (kJ/mol) | reaction energy (kJ/mol) | kind |
|---|---|---|---|
| CSC(=O)COC(F)(F)F.O | 176 ± 3 | 0 ± 3 |  |
| COC(F)(F)F.CSC(=O)O | 341 ± 3 | -25 ± 3 |  |

CS.O=C(O)CO

| product | barrier (kJ/mol) | reaction energy (kJ/mol) | kind |
|---|---|---|---|
| CSC(O)(O)CO | 171 ± 2 | 13 ± 2 | addition |
| CSC(=O)CO.O | 186 ± 2 | 6 ± 2 |  |
| COCC(=O)O.S | 322 ± 2 | 38 ± 2 |  |
| OCC(O)(O)CS | 335 ± 2 | -11 ± 2 | addition |